Computed reactions, easiest found (gas phase, no zero-point energy; reactants and products apart; closed-shell steps only)

CP(C)C.O=C(O)C1CO1

| product | barrier (kJ/mol) | reaction energy (kJ/mol) | kind |
|---|---|---|---|
| C.CP(C)OC(=O)C1CO1 | 269 ± 3 | -39 ± 3 |  |
| CP(C)O[C@@](C)(O)[C@H]1CO1 | 376 ± 3 | -49 ± 3 |  |

---

C=C(N=C=O)/C(S)=C/[SiH3]

| product | barrier (kJ/mol) | reaction energy (kJ/mol) | kind |
|---|---|---|---|
| C=C1N=C([O-])C([SiH3])C1=[SH+] | 141 ± 3 | 114 ± 9 | ring closure (ring of 5) |
| CC1(N=C=O)S/C1=C\[SiH3] | 163 ± 3 | 23 ± 3 |  |
| O=C=NC1=C(S)C([SiH3])C1 | 167 ± 3 | 22 ± 3 | ring closure (ring of 4) |
| C=C(N=C=O)C(=S)C[SiH3] | 207 ± 3 | -25 ± 3 | [1,3] hydrogen shift |
| C=c1nc(O)s/c1=C\[SiH3] | 231 ± 3 | -26 ± 3 |  |
| C/C(N=C=O)=C(/S)C=[SiH2] | 253 ± 3 | 55 ± 3 | [1,5] hydrogen shift |

---

BrCC1=CSC1.C=NCF

| product | barrier (kJ/mol) | reaction energy (kJ/mol) | kind |
|---|---|---|---|
| F/C=N\CC1(CBr)CSC1 | 121 ± 3 | -139 ± 3 | addition |
| F/C=N/C[C@@H]1SC[C@H]1CBr | 134 ± 3 | -133 ± 3 | addition |
| FCNCC1SC=C1CBr | 160 ± 3 | -102 ± 3 | addition |

---

O=C(O)C#CC1=CC(F)C1

| product | barrier (kJ/mol) | reaction energy (kJ/mol) | kind |
|---|---|---|---|
| C=C(C#CC(=O)O)/C=C/F | 129 ± 3 | -33 ± 3 | ring opening |
| C#CC1=CC(F)C1.O=C=O | 265 ± 3 | -34 ± 3 | loss of carbon dioxide |
| F.O=C(O)C#CC1=CC=C1 | 338 ± 3 | 195 ± 3 | loss of hydrogen fluoride |
| OC1=C=C=C=CC(F)CO1 | 380 ± 9 | 235 ± 3 | [1,5] shift of a group |

---

C[C@@]12C[C@]1(S)C(=N)O2

| product | barrier (kJ/mol) | reaction energy (kJ/mol) | kind |
|---|---|---|---|
| CC(=O)CC(S)=C=N | 111 ± 2 | -49 ± 2 |  |
| C[C@@]12C[C@@H](S1)C(=N)O2 | 232 ± 2 | -90 ± 2 |  |
| CC1=C(S)C1.N=C=O | 240 ± 2 | 48 ± 2 | retro-[2+2] cycloaddition |
| C=C1CC(S)=C(N)O1 | 248 ± 2 | -100 ± 2 |  |
| C[C@@]1(OC#N)C[C@H]1S | 360 ± 2 | -3 ± 2 |  |

---

CN(C)C(N)(O)NCN

| product | barrier (kJ/mol) | reaction energy (kJ/mol) | kind |
|---|---|---|---|
| CN(C)C(=N)NCN.O | 140 ± 3 | 16 ± 3 | loss of water |
| CN(C)C(=O)NCN.N | 158 ± 3 | -48 ± 3 | loss of ammonia |
| CN(C)C(N)=O.NCN | 160 ± 3 | -31 ± 3 |  |
| CN(C)/C(O)=N/CN.N | 234 ± 3 | 4 ± 3 | loss of ammonia |